Lowest calculated barriers found (gas phase, no zero-point energy; products apart; closed-shell steps only; from a machine-learned potential)

{"reactant": "C/C=C(\\C)C(CC)C(C)=O", "reactions_kj_mol": [{"product": "C=C1[C@@H](C)O[C@H](C)[C@H]1CC", "barrier": 344, "reaction_energy": 22, "error": 2}, {"product": "C.C/C=C(\\C)C(=C=O)CC", "barrier": 368, "reaction_energy": 100, "error": 2, "type": "loss of methane"}, {"product": "C/C=C\\C(C)=C\\C.C[C]O", "barrier": 372, "reaction_energy": 337, "error": 2}, {"product": "C/C=C(\\C)CCC.C=C=O", "barrier": 374, "reaction_energy": 122, "error": 2, "type": "loss of ketene"}]}

---

{"reactant": "CC1(CCF)CC1=O", "reactions_kj_mol": [{"product": "C=C(O)C(=C)CCF", "barrier": 172, "reaction_energy": -61, "error": 2}, {"product": "C=C(C)CCF.[C-]#[O+]", "barrier": 182, "reaction_energy": -77, "error": 9, "type": "retro-[2+1] cycloaddition"}, {"product": "C=CC1(C)CC1=O.F", "barrier": 265, "reaction_energy": 51, "error": 2, "type": "loss of hydrogen fluoride"}]}

---

{"reactant": "C=C1N=C(Br)C1Cl", "reactions_kj_mol": [{"product": "C=C=N/C(Br)=C/Cl", "barrier": 154, "reaction_energy": 26, "error": 2, "type": "ring opening"}, {"product": "C#CC(Cl)C(=N)Br", "barrier": 289, "reaction_energy": 29, "error": 9}, {"product": "ClCC1=NC(Br)=C1", "barrier": 289, "reaction_energy": 132, "error": 9, "type": "[1,5] shift of a group"}, {"product": "CC1=NC(Br)=C1Cl", "barrier": 352, "reaction_energy": 112, "error": 2, "type": "[1,5] hydrogen shift"}]}

---

{"reactant": "CO/C=C(\\C)OC(C)C", "reactions_kj_mol": [{"product": "C=CC.COCC(C)=O", "barrier": 190, "reaction_energy": 29, "error": 2, "type": "loss of propene"}, {"product": "C=CC.CO/C=C(\\C)O", "barrier": 274, "reaction_energy": 76, "error": 2, "type": "loss of propene"}, {"product": "C=C(C)OC(C)C.C=O", "barrier": 323, "reaction_energy": 38, "error": 8, "type": "loss of formaldehyde"}, {"product": "C=C=COC.CC(C)O", "barrier": 345, "reaction_energy": 130, "error": 2}]}

---

{"reactant": "CCC(C)OC(C)(O)O", "reactions_kj_mol": [{"product": "CC(=O)O.CCC(C)O", "barrier": 152, "reaction_energy": -4, "error": 2, "type": "loss of acetic acid"}, {"product": "C=C(O)OC(C)CC.O", "barrier": 254, "reaction_energy": 91, "error": 2, "type": "loss of water"}, {"product": "C=CCC.CC(O)(O)O", "barrier": 279, "reaction_energy": 75, "error": 2}, {"product": "C.CCC(C)OC(=O)O", "barrier": 327, "reaction_energy": -38, "error": 2, "type": "loss of methane"}]}

---

{"reactant": "CC(O)NCP", "reactions_kj_mol": [{"product": "CC=O.NCP", "barrier": 170, "reaction_energy": 57, "error": 2, "type": "loss of acetaldehyde"}, {"product": "C/C=N/CP.O", "barrier": 227, "reaction_energy": 44, "error": 2, "type": "loss of water"}, {"product": "C=NC(C)O.P", "barrier": 254, "reaction_energy": 86, "error": 2}, {"product": "C=N.CC=O.P", "barrier": 258, "reaction_energy": 148, "error": 2}, {"product": "C.O=CNCP", "barrier": 334, "reaction_energy": -14, "error": 2, "type": "loss of methane"}]}

---

{"reactant": "C[C@@H](F)[C@]1(C)C2=C1NC2", "reactions_kj_mol": [{"product": "C/C(=C1\\[C]NC1)C(C)F", "barrier": 20, "reaction_energy": -170, "error": 3, "type": "ring opening"}, {"product": "C=C1C(=N)[C@]1(C)[C@@H](C)F", "barrier": 88, "reaction_energy": -239, "error": 3, "type": "ring opening"}, {"product": "C[C@@]12[C@H](F)C[C@@]13CN[C@H]32", "barrier": 148, "reaction_energy": -211, "error": 9}]}

---

{"reactant": "C/N=C(/OC)C(C)(Cl)CCl", "reactions_kj_mol": [{"product": "C=N/C(OC)=C(/C)CCl.Cl", "barrier": 241, "reaction_energy": 91, "error": 3, "type": "loss of hydrogen chloride"}, {"product": "C=N/C(OC)=C(\\C)CCl.Cl", "barrier": 260, "reaction_energy": 90, "error": 3, "type": "loss of hydrogen chloride"}, {"product": "C=O.CN[C]C(C)(Cl)CCl", "barrier": 335, "reaction_energy": 189, "error": 3, "type": "loss of formaldehyde"}, {"product": "C.C=N/C(OC)=C(\\Cl)CCl", "barrier": 365, "reaction_energy": 129, "error": 3, "type": "loss of methane"}]}

---

{"reactant": "COC(=O)C(C)(O)CPC", "reactions_kj_mol": [{"product": "CO.CPCC(C)=O.[C-]#[O+]", "barrier": 234, "reaction_energy": 113, "error": 3}, {"product": "COC(=O)/C(C)=C/PC.O", "barrier": 296, "reaction_energy": 53, "error": 3, "type": "loss of water"}, {"product": "CO[C@@H]1OP(C)C[C@@]1(C)O", "barrier": 300, "reaction_energy": -12, "error": 3}, {"product": "COC=O.CP1CC1(C)O", "barrier": 306, "reaction_energy": 120, "error": 9}, {"product": "COC(=O)C(C)=O.CPC", "barrier": 389, "reaction_energy": 69, "error": 3}]}

---

{"reactant": "COC(C)(C)C(O)O", "reactions_kj_mol": [{"product": "COC(C)(C)C=O.O", "barrier": 187, "reaction_energy": 50, "error": 1, "type": "loss of water"}, {"product": "C=C(C)C(O)O.CO", "barrier": 287, "reaction_energy": 88, "error": 1, "type": "loss of methanol"}, {"product": "COC(C)(C)C(=O)O.[H][H]", "barrier": 352, "reaction_energy": 48, "error": 1, "type": "loss of hydrogen"}]}

---

{"reactant": "NNCC(O)CCS", "reactions_kj_mol": [{"product": "N.N=CC(O)CCS", "barrier": 300, "reaction_energy": -46, "error": 2, "type": "loss of ammonia"}, {"product": "NNC/C=C/CS.O", "barrier": 308, "reaction_energy": 73, "error": 2, "type": "loss of water"}, {"product": "C=S.CC(O)CNN", "barrier": 375, "reaction_energy": 120, "error": 2}, {"product": "CCS.NNCC=O", "barrier": 386, "reaction_energy": 64, "error": 2}, {"product": "CNN.O=CCCS", "barrier": 400, "reaction_energy": 71, "error": 2}]}

---

{"reactant": "CN1[S+]2/C(=C(/[O-])Cl)C12F", "reactions_kj_mol": [{"product": "C/N=C(\\F)C(=C=O)SCl", "barrier": 66, "reaction_energy": -46, "error": 3}, {"product": "C/N=C(\\F)C(=S)C(=O)Cl", "barrier": 98, "reaction_energy": -62, "error": 9}, {"product": "CN1SC2=C(Cl)OC21F", "barrier": 249, "reaction_energy": 237, "error": 3, "type": "[1,4] shift of a group"}]}